Computed reactions, easiest found (electronic energies, gas phase; reactants and products apart; closed-shell steps only)

C=CC1=NCC(C#N)=N1
→ C=CC1=NC(C#N)C=N1: activation energy 1.35 ± 0.03 eV   ΔE = +0.15 ± 0.03 eV
→ C=Cc1nc(C#N)c[nH]1: activation energy 1.58 ± 0.03 eV   ΔE = -0.79 ± 0.03 eV
→ C=C=C1N=C(C#N)CN1: activation energy 3.63 ± 0.03 eV   ΔE = +1.22 ± 0.03 eV
→ C=C=C=NCC(=N)C#N: activation energy 4.25 ± 0.03 eV   ΔE = +2.15 ± 0.03 eV
C=NC1NN1.CCNSN
→ CCN(CNC1NN1)SN: activation energy 1.78 ± 0.03 eV   ΔE = -0.77 ± 0.03 eV
C1CCOOC1
→ O=CCCCO: activation energy 1.82 ± 0.09 eV   ΔE = -2.33 ± 0.01 eV
→ C=CCC[OH+][O-]: activation energy 3.31 ± 0.01 eV   ΔE = +2.38 ± 0.01 eV
→ C=CCCOO: activation energy 3.57 ± 0.01 eV   ΔE = +0.67 ± 0.01 eV
C/N=C1/CC(NC)CO1
→ CNC1=CC(NC)CO1: activation energy 3.12 ± 0.03 eV   ΔE = +0.38 ± 0.03 eV
→ CN=C=CC(CO)NC: activation energy 3.43 ± 0.03 eV   ΔE = +1.23 ± 0.03 eV
→ C/N=C/CC(C=O)NC: activation energy 3.50 ± 0.03 eV   ΔE = +0.48 ± 0.03 eV
CC1CCCCCN1
→ CC1[CH-]CCCC[NH2+]1: activation energy 2.98 ± 0.02 eV   ΔE = +2.92 ± 0.02 eV
→ C/C=C/CCCCN: activation energy 3.02 ± 0.02 eV   ΔE = +0.48 ± 0.02 eV
→ C=CCCCCCN: activation energy 3.22 ± 0.02 eV   ΔE = +0.60 ± 0.02 eV
→ C.C1=NCCCCC1: activation energy 3.54 ± 0.09 eV   ΔE = +0.57 ± 0.02 eV
→ C/C=N/CCCCC: activation energy 4.33 ± 0.02 eV   ΔE = +0.33 ± 0.02 eV
→ C/C=N\CCCCC: activation energy 4.50 ± 0.02 eV   ΔE = +0.47 ± 0.02 eV
→ C=NC(C)CCCC: activation energy 4.54 ± 0.02 eV   ΔE = +0.43 ± 0.02 eV
→ C[C@@H]1CCC[C@H](C)N1: activation energy 4.81 ± 0.03 eV   ΔE = -0.42 ± 0.02 eV
C=C(C=O)ON.C=C1C=NC1C
→ C[C@@H]1C2=CN1C[C@@](C=O)(ON)C2: activation energy 1.88 ± 0.04 eV   ΔE = +1.19 ± 0.04 eV
N/C(C=S)=C\F
→ NC1=CSC1F: activation energy 1.35 ± 0.02 eV   ΔE = +0.43 ± 0.02 eV
→ N=C1[C@@H](F)[C@H]1S: activation energy 2.04 ± 0.02 eV   ΔE = +1.48 ± 0.02 eV
→ N[C]C(F)C=S: activation energy 2.49 ± 0.02 eV   ΔE = +1.73 ± 0.02 eV
→ NC(=C=S)CF: activation energy 2.83 ± 0.02 eV   ΔE = +0.59 ± 0.02 eV
→ FC1N/C1=C\S: activation energy 3.06 ± 0.09 eV   ΔE = +1.34 ± 0.02 eV
→ [NH3+]/C([C-]=S)=C\F: activation energy 3.33 ± 0.09 eV   ΔE = +3.21 ± 0.09 eV
→ N=C1CSC1F: activation energy 3.70 ± 0.09 eV   ΔE = +0.16 ± 0.02 eV
C=C(N)CC(Cl)=C=N
→ N=C1C[C@@]2(N)C[C@@]12Cl: activation energy 1.15 ± 0.02 eV   ΔE = +0.07 ± 0.02 eV
→ C[C@@]1(N)C[C@@]1(Cl)C#N: activation energy 1.20 ± 0.03 eV   ΔE = -0.71 ± 0.02 eV